Isomers by computed energy, kcal/mol (gas phase, no zero-point energy; best shapes found)

| isomer | energy |
|---|---|
| CCC(C)N(C)C(C)=O | 0.0 |
| CNC(C)CCC(C)=O | 13.9 ± 0.6 |
| C=C(O)N(C)C(C)CC | 24.5 ± 0.6 |

| isomer | energy |
|---|---|
| C/C=N/CCCN=C=CON | 0.0 |
| CC/N=C/CCN=C=CON | 1.5 ± 0.8 |
| CCN1CCCN1C#CON | 33.0 ± 0.8 |
| CC[N+]12CCCN1[C-]=C2ON | 57.6 ± 0.9 |

| isomer | energy |
|---|---|
| C#C[C@H]1C(=C)C[C@@H]1C(=O)F | 0.0 |
| C=C(C#CC=O)C/C=C/F | 14.8 ± 0.7 |
| C=C1C[C@H]2C1=C=CO[C@@H]2F | 36.8 ± 0.7 |
| F[C@H]1OC=C2CC3=C2[C@@H]1C3 | 61.6 ± 0.7 |

| isomer | energy |
|---|---|
| CC(=N)C(=O)C(N)N | 0.0 |
| CC(=N)C(N)(O)C=N | 2.9 ± 0.6 |
| CC(=N)[C@]1(O)N[C@H]1N | 15.2 ± 0.6 |

| isomer | energy |
|---|---|
| CC1CON=C1C=O | 0.0 |
| C=C(C)/C(C=O)=N/O | 13.1 ± 0.6 |
| C=C(C)C1=NOC1O | 23.1 ± 0.6 |
| C/C(=C/C=O)CN=O | 27.9 ± 0.6 |
| C=C(C)C(C=O)N=O | 32.2 ± 0.6 |

| isomer | energy |
|---|---|
| C=CC(=O)CC(=O)C(F)F | 0.0 |
| C=C/C(O)=C\C(=O)C(F)F | 2.9 ± 0.7 |
| O=C1CCOC(=C(F)F)C1 | 6.1 ± 0.7 |
| C=CC(=O)CC(O)=C(F)F | 15.4 ± 0.7 |
| C=C(OCC=C=O)C(F)F | 20.6 ± 0.7 |
| C=C=C(O)CC(=O)C(F)F | 25.4 ± 0.7 |
| C=CC1(O)CC(=C(F)F)O1 | 32.5 ± 0.7 |
| C=C=C1CC(O)(C(F)F)O1 | 35.7 ± 0.7 |

| isomer | energy |
|---|---|
| O=C/C=C(\O)c1ccncc1 | 0.0 |
| O=CCC(=O)c1ccncc1 | 5.2 ± 0.8 |
| O=C(/C=C/O)c1ccncc1 | 8.1 ± 0.8 |
| O=C1CC(=O)C2C=NCC=C12 | 16.2 ± 0.8 |
| O=C1C=COC12C=CN=CC2 | 26.5 ± 0.8 |
| O=C1C=COC2CN=CC=C12 | 26.6 ± 0.8 |
| O=C1C[C@H]2O[C@H]3C=C1[C@@H]2C=N3 | 47.7 ± 0.8 |
| O=C1CC(=O)C2C=C1CC=N2 | 61.7 ± 0.8 |
| O=C1C[C@H]2O[C@@H]3C=N[C@H]2C=C13 | 79.4 ± 0.8 |

| isomer | energy |
|---|---|
| CC[C@@H]1SC[C@H]1Br | 0.0 |
| CCC(=S)CCBr | 0.5 ± 0.5 |
| CC[C@H]1C[C@H](Br)S1 | 2.3 ± 0.5 |
| C/C=C\CC(S)Br | 6.7 ± 0.5 |
| CC/C=C/C(S)Br | 7.2 ± 0.5 |

| isomer | energy |
|---|---|
| C#CCC(=O)/C=C(\O)CO | 0.0 |
| C#CCC(=O)CC(=O)CO | 0.9 ± 0.4 |
| C#CCC(=O)C/C(O)=C\O | 12.3 ± 0.4 |
| O=C1C=C=CC(O)(CO)C1 | 16.6 ± 0.4 |
| O=C(CO)CC1C=C=CO1 | 42.9 ± 0.4 |

| isomer | energy |
|---|---|
| C[C@@]1(F)CCC[C@]1(P)Br | 0.0 |
| C[C@]1(P)CCC[C@@]1(F)Br | 3.4 ± 0.6 |
| C[C@]1(P)CC[C@@H](Br)[C@H]1F | 5.0 ± 0.6 |
| CCCC(F)(Br)C(C)=P | 16.5 ± 0.6 |
| CC(=P)CCCC(F)Br | 16.6 ± 0.6 |